Calculated barriers (electronic energies, gas phase; relative to separate molecules)

Start: C=C=C=N[C@H]1C[C@@H]1Cl
  ClC1CC#CN=CC1   barrier 49.4 ± 2.1 kcal/mol
Start: C#CCNCN.NC(S)CO
  C=C(CNCN)SC(N)CO   barrier 47.9 ± 0.8 kcal/mol
  C=C(CNCN)OCC(N)S   barrier 56.6 ± 0.8 kcal/mol
  C=C(CNCN)C(N)(S)CO   barrier 70.9 ± 2.1 kcal/mol